Calculated start, saddle point and product (gas phase, no zero-point energy; machine-learned potential, ±0.019 eV)

C1=C(Cc2ccccc2)C1.[OH-] → O.[c-]1ccccc1CC1=CC1 (hydrogen transfer between molecules)

Reactant (Å):
C 1.8 -0.6 -2.1
C 1.4 0.4 -1.3
C 2.5 0.7 -2.3
C 0.6 1.0 -0.3
C -0.5 0.1 0.2
C -1.4 -0.6 -0.7
C -2.4 -1.4 -0.2
C -2.6 -1.5 1.2
C -1.7 -0.8 2.1
C -0.7 -0.0 1.6
H 1.7 -1.6 -2.4
H 2.3 1.3 -3.2
H 3.5 0.9 -1.9
H 1.2 1.3 0.6
H 0.1 2.0 -0.7
H -1.2 -0.5 -1.7
H -3.0 -1.9 -0.9
H -3.4 -2.1 1.6
H -1.9 -0.9 3.1
H -0.0 0.5 2.2
O 1.5 1.7 2.4
H 2.3 2.0 2.8

Transition state (Å), 0.43 eV above it:
C 1.8 -0.5 -2.2
C 1.4 0.5 -1.5
C 2.5 0.8 -2.4
C 0.5 1.1 -0.4
C -0.5 0.2 0.2
C -1.3 -0.6 -0.7
C -2.3 -1.4 -0.2
C -2.4 -1.5 1.2
C -1.6 -0.8 2.0
C -0.6 0.1 1.6
H 1.7 -1.5 -2.5
H 2.4 1.4 -3.3
H 3.5 0.9 -2.0
H 1.2 1.5 0.4
H 0.0 2.0 -0.9
H -1.2 -0.5 -1.8
H -2.9 -2.0 -0.8
H -3.2 -2.2 1.6
H -1.7 -0.9 3.1
H 0.3 0.9 2.4
O 1.1 1.6 2.9
H 1.6 1.0 3.4

Product (Å), at +0.39 eV:
C 1.8 -0.5 -2.2
C 1.4 0.5 -1.5
C 2.5 0.8 -2.4
C 0.5 1.1 -0.5
C -0.5 0.2 0.1
C -1.3 -0.6 -0.7
C -2.3 -1.5 -0.2
C -2.4 -1.5 1.2
C -1.6 -0.8 2.0
C -0.6 0.1 1.5
H 1.7 -1.5 -2.5
H 2.4 1.4 -3.3
H 3.5 0.9 -2.0
H 1.1 1.5 0.3
H 0.0 2.0 -0.9
H -1.2 -0.5 -1.8
H -2.9 -2.0 -0.9
H -3.2 -2.2 1.6
H -1.8 -0.9 3.1
H 0.4 1.1 2.6
O 1.1 1.7 3.1
H 1.7 1.0 3.5

Bond lengths, start to saddle to product (Å; atoms in order): C10-H20 1.09, 1.46, 1.77; H20-O21 1.94, 1.18, 1.04